[1,5] hydrogen shift, calculated (electronic energies, gas phase; closed-shell steps only; from a machine-learned potential, ±3 kJ/mol)

(barrier, reaction energy; kJ/mol)
N/C=C1\C(=O)C1Cl>>N=CC1=C(O)C1Cl  102  +39
CC#CC(/C=N/C)=C(C)C>>C=C(C)C(=C=CC)/C=N/C  218  +11
COC(=O)C#CCCF>>COC(O)=C=C=CCF  262  +125
CCC1=C(O)C(Cl)=C(C=O)C1>>CCC1=CC(C=O)C(Cl)=C1O  145  +11
C/C=C/C(N)=C/C=O>>C=C/C=C(/N)CC=O  323  +53
CC/C(=C/S)C(=O)CO>>CC/C(C=S)=C(/O)CO  27  +10
C=C1NCC(O)=C1N>>Cc1[nH]cc(O)c1N  306  -48
COC(=O)/N=C1\CCCCO1>>CO/C(O)=N/C1=CCCCO1  130  +51
CC/N=C1\C=C(N)CO1>>C/C=N\C1=CC(N)CO1  445  +64
O=C1C(S)=C1C=S>>O=C1C(=S)/C1=C\S  58  +41
C=C(S)/N=N/CC>>C/C=N/N=C(/C)S  360  -65
C#Cc1nnn(O)c1C>>C=C=c1nnn(O)c1=C  243  +97
COC1=C(Cl)[SiH2]CC1=O>>COC1=C(O)C[SiH]=C1Cl  309  +139
C#Cc1nnn(O)c1C>>C#CC1=NNN(O)C1=C  431  +121
C=C/C(C#N)=C(/C)CC>>C/C=C(C)/C(C#N)=C\C  168  +8